Loss of ethylene, calculated (electronic energies, gas phase; products apart; closed-shell steps only)

(reaction energy, barrier; kcal/mol)
CCO/C(O)=C(/C)S | C=C.CC(S)C(=O)O | -7.8 ± 0.6 | 36.0 ± 0.6
CCOC(=S)C1=C(Br)SCS1 | C=C.O=C(S)C1=C(Br)SCS1 | 18.5 ± 0.8 | 46.7 ± 0.8
C=C(OCC)C(C)(Br)CCC | C=C.CCCC(C)(Br)C(C)=O | 7.2 ± 0.8 | 47.1 ± 0.8
C#CC(=N)C(C)(N)CC | C#C/C(N)=C(\C)N.C=C | 23.4 ± 0.6 | 53.8 ± 0.6
C=CC(=C)C(O)(CC)SC | C=C.C=C/C(C)=C(\O)SC | 23.2 ± 0.7 | 57.6 ± 0.7
C=C=C=C(CC)N(O)[SiH3] | C=C.C=CC#CN(O)[SiH3] | 26.4 ± 0.6 | 59.0 ± 0.6
CC[C@]1(N)C(=O)C[C@H](C)[C@@H]1N | C=C.C[C@H]1CC(O)=C(N)[C@H]1N | 34.6 ± 0.8 | 60.4 ± 0.8
C=CC(CC)(SN)C(O)O | C/C=C(/SN)C(O)O.C=C | 24.3 ± 0.7 | 61.6 ± 0.7
CCN(C=O)[C@]1(C)C[Si@H]1C | C=C.C[Si@@H]1C[C@@]1(C)/N=C/O | 35.0 ± 0.7 | 64.7 ± 0.7
CCNC(N)C(=O)F | C=C.NC(N)C(=O)F | 20.3 ± 0.6 | 76.4 ± 0.6
C=C(OC)C(O)OCC | C=C.C=C(OC)C(O)O | 17.3 ± 0.4 | 76.5 ± 0.4
C=C(CC)C(C)(C)F | C=C.C=CC(C)(C)F | 27.2 ± 0.6 | 81.7 ± 2.1